Easiest reactions found, calculated (gas phase, electronic energies; reactants and products apart; from a machine-learned potential)

product, barrier, reaction energy (kcal/mol)

Reactions of C=CO.CC#CCC(=O)F
CC#CCC(O)(F)CC=O	17.9 ± 0.7	-18.2 ± 0.7  (addition)
C/C=C(/CC=O)CC(=O)F	29.8 ± 0.7	-43.6 ± 0.7  (addition)

---

Reactions of C#CCCC(=O)F.C=CO
C#CCCC(O)(F)CC=O	22.6 ± 0.7	-16.2 ± 0.7  (addition)
C=C(CC=O)CCC(=O)F	27.4 ± 0.7	-44.3 ± 0.7  (addition)
O=CC/C=C/CCC(=O)F	29.1 ± 0.7	-44.4 ± 0.7  (addition)
CC(O)C=C=CCC(=O)F	38.1 ± 0.7	-24.1 ± 0.7  (addition)
C=CO/C=C/CCC(=O)F	56.5 ± 0.7	-27.6 ± 0.7  (addition)

---

Reactions of C=CO.O=C(F)CF
O=CCC(O)(F)CF	19.7 ± 0.6	-17.6 ± 0.6  (addition)
CC(O)O/C(F)=C\F	40.0 ± 0.6	4.3 ± 0.6  (addition)
OCCO/C(F)=C\F	55.2 ± 0.6	15.3 ± 0.6  (addition)
O=CCOC(F)CF	59.5 ± 0.6	-2.0 ± 0.6  (addition)

---

Reactions of C=CO.COCCC(=O)F
COCCC(O)(F)CC=O	24.7 ± 0.7	-13.8 ± 0.7  (addition)
COC/C=C(/F)OC(C)O	32.9 ± 0.7	0.8 ± 0.7  (addition)
C=COC(O)(F)CCOC	43.9 ± 0.7	-3.3 ± 0.7  (addition)
CO[C@@H](CC(=O)F)[C@@H](C)O	87.4 ± 0.7	-24.7 ± 0.7  (addition)

---

Reactions of C=CO.O=C(F)Cc1cccs1
O=CCC1CC=C(CC(=O)F)S1	38.5 ± 0.8	-12.7 ± 0.8  (addition)
O=CCC1(CC(=O)F)CC=CS1	40.4 ± 0.8	-11.7 ± 0.8  (addition)
C=COC(O)(F)Cc1cccs1	41.1 ± 0.9	-5.8 ± 0.8  (addition)
C=COC1(CC(=O)F)CC=CS1	52.0 ± 0.9	4.5 ± 0.8  (addition)
C=C(O)[C@@H]1C=C[C@@H](CC(=O)F)S1	61.1 ± 0.8	-7.2 ± 0.8  (addition)
C[C@@H](O)[C@@H]1C=C=C(CC(=O)F)S1	82.2 ± 0.8	49.2 ± 2.2  (addition)

---

Reactions of C=CO.O=CCC(=O)F
O=CCC(O)CC(=O)F	13.1 ± 0.6	-28.6 ± 0.6  (addition)
O=CCC(O)(F)CC=O	18.1 ± 0.6	-18.5 ± 0.6  (addition)
CC(O)O/C=C/C(=O)F	27.9 ± 0.7	-21.1 ± 0.6  (addition)
CC(O)O/C(F)=C\C=O	29.2 ± 0.6	-7.4 ± 0.6  (addition)
CC(O)O/C(F)=C/C=O	29.8 ± 0.6	-5.7 ± 0.6  (addition)
C=COC(=O)CC=O.F	33.3 ± 0.6	-5.8 ± 0.6
C=COC(O)CC(=O)F	33.7 ± 0.7	-14.1 ± 0.6  (addition)
C=COC(O)(F)CC=O	40.9 ± 0.6	-6.1 ± 0.6  (addition)

---

Reactions of C=CO.CC(C)CC(=O)F
CC(C)CC(O)(F)CC=O	21.0 ± 0.7	-13.5 ± 0.7  (addition)
C=COC(=O)CC(C)C.F	34.6 ± 0.7	-4.7 ± 0.7
CC(C)/C=C(/F)OC(C)O	41.1 ± 0.7	3.5 ± 0.7  (addition)
CC(C)/C=C(\F)OC(C)O	42.2 ± 0.7	3.6 ± 0.7  (addition)
CC(C)CC(O)(F)/C=C\O	77.6 ± 0.7	-0.4 ± 0.7  (addition)

---

Reactions of C=CO.N#Cc1ccc(CC(=O)F)cc1
N=C(CC=O)c1ccc(CC(=O)F)cc1	24.7 ± 1.1	-15.3 ± 1.1  (addition)
N#CC1=CCC(CC=O)(CC(=O)F)C=C1	48.0 ± 1.1	3.1 ± 1.1  (addition)
C=COC1CC(CC(=O)F)=CC=C1C#N	65.9 ± 1.1	16.6 ± 1.1  (addition)